Lowest calculated barriers found (gas phase, no zero-point energy; relative to separate molecules; products apart, ions in contact; closed-shell steps only; from a machine-learned potential)

Reactant: COCN(C#[O+])CCO
Product: COC[NH+]1CCOC1=O
Reaction energy: -17 ± 1 kcal/mol
Barrier: 49 ± 1 kcal/mol

Reactant: COCN(C#[O+])CCO
Product: C=O.C[O+]=C=NCCO
Reaction energy: +22 ± 1 kcal/mol
Barrier: 64 ± 1 kcal/mol

Reactant: COCN(C#[O+])CCO
Product: C=CN(C#[O+])COC.O
Reaction energy: +8 ± 1 kcal/mol
Barrier: 70 ± 1 kcal/mol


Reactant: CNC1CC(=S)C1
Product: C=C([S-])C/C=[NH+]/C
Reaction energy: +23 ± 1 kcal/mol
Barrier: 24 ± 1 kcal/mol

Reactant: CNC1CC(=S)C1
Product: C=C1CC(NC)S1
Reaction energy: -7 ± 1 kcal/mol
Barrier: 25 ± 1 kcal/mol

Reactant: CNC1CC(=S)C1
Product: CNC1C=C(S)C1
Reaction energy: +6 ± 1 kcal/mol
Barrier: 59 ± 1 kcal/mol

Reactant: CNC1CC(=S)C1
Product: S[C@]12CN[C@H](C1)C2
Reaction energy: -5 ± 1 kcal/mol
Barrier: 67 ± 1 kcal/mol


Reactant: CO[C@@]1(C)N[C@](C)(F)[C@H](O)O1
Product: CO[C@](C)(O)N[C@](C)(F)C=O
Reaction energy: +13 ± 1 kcal/mol
Barrier: 51 ± 1 kcal/mol

Reactant: CO[C@@]1(C)N[C@](C)(F)[C@H](O)O1
Product: CC1=N[C@](C)(F)[C@H](O)O1.CO
Reaction energy: +10 ± 1 kcal/mol
Barrier: 51 ± 1 kcal/mol


Reactant: C=C(O)C(C)CNO
Product: C/C=C(\C)O.C=NO
Reaction energy: +13 ± 1 kcal/mol
Barrier: 46 ± 1 kcal/mol

Reactant: C=C(O)C(C)CNO
Product: C[C@@H]1CNO[C@@]1(C)O
Reaction energy: -17 ± 1 kcal/mol
Barrier: 54 ± 1 kcal/mol

Reactant: C=C(O)C(C)CNO
Product: CC(=O)C(C)CNO
Reaction energy: -10 ± 1 kcal/mol
Barrier: 60 ± 1 kcal/mol

Reactant: C=C(O)C(C)CNO
Product: C=C(O)C(C)C=N.O
Reaction energy: -24 ± 1 kcal/mol
Barrier: 60 ± 1 kcal/mol

Reactant: C=C(O)C(C)CNO
Product: C/C=C(/O)CO.C=N
Reaction energy: -6 ± 1 kcal/mol
Barrier: 70 ± 2 kcal/mol

Reactant: C=C(O)C(C)CNO
Product: C[C@@H]1CNOC[C@@H]1O
Reaction energy: -6 ± 1 kcal/mol
Barrier: 84 ± 1 kcal/mol

Reactant: C=C(O)C(C)CNO
Product: C=C=C(C)CNO.O
Reaction energy: +30 ± 1 kcal/mol
Barrier: 90 ± 1 kcal/mol

Reactant: C=C(O)C(C)CNO
Product: C=C(O)CC.C=NO
Reaction energy: +13 ± 1 kcal/mol
Barrier: 98 ± 1 kcal/mol


Reactant: CC/C(=N/[C@@H](C)N)[C@H](C)P
Product: CC=N.CCC(=N)C(C)P
Reaction energy: +15 ± 1 kcal/mol
Barrier: 63 ± 1 kcal/mol

Reactant: CC/C(=N/[C@@H](C)N)[C@H](C)P
Product: C/C=C(CC)\N=C(\C)N.P
Reaction energy: +9 ± 1 kcal/mol
Barrier: 66 ± 1 kcal/mol

Reactant: CC/C(=N/[C@@H](C)N)[C@H](C)P
Product: C=C/N=C(/CC)C(C)P.N
Reaction energy: +18 ± 1 kcal/mol
Barrier: 75 ± 1 kcal/mol

Reactant: CC/C(=N/[C@@H](C)N)[C@H](C)P
Product: C.CCC(=C/P)/N=C(\C)N
Reaction energy: +5 ± 1 kcal/mol
Barrier: 89 ± 1 kcal/mol

Reactant: CC/C(=N/[C@@H](C)N)[C@H](C)P
Product: C.CC/C(=N/C=N)C(C)P
Reaction energy: +12 ± 1 kcal/mol
Barrier: 105 ± 1 kcal/mol


Reactant: C=C(Br)O[C@@H](S)[C@H](F)Cl
Product: CC(=O)Br.FC(Cl)C=S
Reaction energy: -6 ± 1 kcal/mol
Barrier: 28 ± 1 kcal/mol

Reactant: C=C(Br)O[C@@H](S)[C@H](F)Cl
Product: CC(=O)Br.F/C(Cl)=C\S
Reaction energy: -5 ± 1 kcal/mol
Barrier: 42 ± 1 kcal/mol

Reactant: C=C(Br)O[C@@H](S)[C@H](F)Cl
Product: C=C(O)Br.FC(Cl)C=S
Reaction energy: +16 ± 1 kcal/mol
Barrier: 47 ± 1 kcal/mol

Reactant: C=C(Br)O[C@@H](S)[C@H](F)Cl
Product: C=C(Br)O/C(S)=C/F.Cl
Reaction energy: +22 ± 1 kcal/mol
Barrier: 69 ± 1 kcal/mol


Reactant: C=C(CO)CF.CC(N)/C=C/F
Product: C[C@@H](N)[C@H](CF)C/C(=C\F)CO
Reaction energy: -28 ± 1 kcal/mol
Barrier: 41 ± 1 kcal/mol


Reactant: C/N=C(/O)S.O=CC(F)CF
Product: CN(C(=O)S)[C@@H](O)[C@@H](F)CF
Reaction energy: -29 ± 1 kcal/mol
Barrier: 1 ± 1 kcal/mol

Reactant: C/N=C(/O)S.O=CC(F)CF
Product: C/N=C(/O)S[C@@H](O)[C@H](F)CF
Reaction energy: -15 ± 1 kcal/mol
Barrier: 39 ± 1 kcal/mol

Reactant: C/N=C(/O)S.O=CC(F)CF
Product: C/N=C(\S)O[C@@H](O)[C@H](F)CF
Reaction energy: -16 ± 1 kcal/mol
Barrier: 43 ± 1 kcal/mol


Reactant: O=C1CC12C=[O+][BH2-]C2
Product: O=C1CC12CBOC2
Reaction energy: -36 ± 1 kcal/mol
Barrier: 30 ± 1 kcal/mol

Reactant: O=C1CC12C=[O+][BH2-]C2
Product: BCC(=C=O)CC=O
Reaction energy: -3 ± 1 kcal/mol
Barrier: 38 ± 1 kcal/mol

Reactant: O=C1CC12C=[O+][BH2-]C2
Product: BO/C=C(\C)C=C=O
Reaction energy: -35 ± 1 kcal/mol
Barrier: 56 ± 1 kcal/mol


Reactant: C1=NCN=CC1.CC(N)C1=NN1
Product: C/C(N)=C1/NN1C1CC=NCN1
Reaction energy: -19 ± 1 kcal/mol
Barrier: 26 ± 1 kcal/mol


Reactant: CCBN(C)C.CN1ON=C1O
Product: CC[BH-]1ON(C)C(O)=N[N+]1(C)C
Reaction energy: -59 ± 1 kcal/mol
Barrier: 28 ± 2 kcal/mol

Reactant: CCBN(C)C.CN1ON=C1O
Product: CCBN(C)CON/C(O)=N\C
Reaction energy: -56 ± 1 kcal/mol
Barrier: 71 ± 2 kcal/mol


Reactant: CC1(O)NCNN1
Product: CC(=O)NNCN
Reaction energy: -9 ± 1 kcal/mol
Barrier: 39 ± 1 kcal/mol

Reactant: CC1(O)NCNN1
Product: CC1=NNCN1.O
Reaction energy: +5 ± 1 kcal/mol
Barrier: 40 ± 1 kcal/mol

Reactant: CC1(O)NCNN1
Product: CC1=NCNN1.O
Reaction energy: +6 ± 1 kcal/mol
Barrier: 40 ± 1 kcal/mol

Reactant: CC1(O)NCNN1
Product: C=NNC(C)(N)O
Reaction energy: +3 ± 1 kcal/mol
Barrier: 64 ± 1 kcal/mol

Reactant: CC1(O)NCNN1
Product: C/C(O)=N\NCN
Reaction energy: +3 ± 1 kcal/mol
Barrier: 68 ± 1 kcal/mol

Reactant: CC1(O)NCNN1
Product: C=C(O)NCNN
Reaction energy: +15 ± 1 kcal/mol
Barrier: 70 ± 1 kcal/mol

Reactant: CC1(O)NCNN1
Product: C=C(O)NNCN
Reaction energy: +16 ± 1 kcal/mol
Barrier: 75 ± 1 kcal/mol